Isomers, calculated energies in kJ/mol (electronic energies, gas phase; best shapes found; machine-learned potential)

| isomer | energy |
|---|---|
| C=CC(N=C=O)SC | 0 |
| CS[C@@H]1C[C@H]1N=C=O | 27 ± 2 |
| C=CC(OC#N)SC | 109 ± 2 |

| isomer | energy |
|---|---|
| C=C1SCCC1(C)C | 0 |
| C=C1SC(C)C1(C)C | 57 ± 2 |
| C=CC(C)(C)C(C)=S | 78 ± 2 |
| C=CC(C)(C)C(=C)S | 93 ± 2 |

| isomer | energy |
|---|---|
| NC1CN=CC1=C=C=O | 0 |
| O=C=C=C1CN2CC1N2 | 203 ± 3 |
| C=[N+]1CC(C#C[O-])=CN1 | 258 ± 3 |
| C=C(C#C[O-])C1CN=[NH+]1 | 340 ± 9 |

| isomer | energy |
|---|---|
| O=C1SCC(C(Cl)Cl)=C1CBr | 0 |
| C=C1C(=O)SCC1(Br)C(Cl)Cl | 35 ± 3 |
| C=C1C(=S)OCC1(Br)C(Cl)Cl | 98 ± 3 |
| CC(=C=O)C(Br)(C=S)C(Cl)Cl | 165 ± 3 |
| C=C(C=O)C(Br)(C=S)C(Cl)Cl | 181 ± 3 |
| ClC(Cl)C1(Br)CSC2=C1CO2 | 229 ± 3 |
| C=C1[C-](O)[S+]=CC1(Br)C(Cl)Cl | 256 ± 9 |